Calculated reactions, lowest barriers found (gas phase, no zero-point energy; relative to separate molecules; products in contact; closed-shell steps only; from a machine-learned potential)

**Cc1nnoc1N.O/C=N\[SiH3]**

| product | barrier (kcal/mol) | reaction energy (kcal/mol) | kind |
|---|---|---|---|
| C[C@@]1([C@H](O)N[SiH3])N=NOC1=N | 24.9 ± 0.8 | -8.7 ± 0.8 | addition |
| CC1=NN([SiH2]/N=C\O)OC1N | 35.4 ± 0.8 | -18.9 ± 0.8 | addition |
| CC1=NNOC1(N)[SiH2]/N=C\O | 43.3 ± 0.8 | 0.3 ± 0.8 | addition |

**C[C@@H](F)[C@@H]1CS1.Clc1cc(Cl)sn1**

| product | barrier (kcal/mol) | reaction energy (kcal/mol) | kind |
|---|---|---|---|
| C/C(F)=C\C[S-].Clc1cc(Cl)s[nH+]1 | 69.7 ± 2.6 | 63.3 ± 2.2 |  |
| C[C@@](F)([C@@H]1CS1)[C@@]1(Cl)C=C(Cl)NS1 | 72.7 ± 2.2 | 4.1 ± 0.9 | addition |
| C[C@@H](F)[C@]1([C@]2(Cl)C=C(Cl)NS2)CS1 | 73.9 ± 0.9 | 4.4 ± 0.9 | addition |
| F[C@H](C[C@]1(Cl)C=C(Cl)NS1)[C@@H]1CS1 | 85.0 ± 0.9 | 5.5 ± 0.9 | addition |